Calculated start, saddle point and product (gas phase, no zero-point energy; ±2 kJ/mol)

BC1=C(C)CO1 → C=C(C)C1=[O+][BH2-]1 ([1,4] shift of a group)

13
reactant, positions in Å
B 1.861 -0.334 1.227
C 0.456 -0.516 0.683
C -0.337 0.102 -0.231
C -0.223 1.257 -1.147
C -1.401 -0.907 0.095
O -0.479 -1.507 1.051
H 2.508 0.567 0.795
H 2.302 -1.062 2.054
H 0.763 1.709 -1.062
H -0.971 2.016 -0.918
H -0.375 0.952 -2.182
H -2.291 -0.528 0.594
H -1.664 -1.613 -0.692

13
transition state, 134 kJ/mol above the reactant
B 1.669 -0.057 1.471
C 0.490 -0.614 0.662
C -0.334 0.001 -0.269
C -0.126 1.093 -1.259
C -1.477 -0.842 -0.112
O -0.056 -1.792 0.899
H 2.437 0.684 0.942
H 1.797 -0.360 2.611
H 0.932 1.331 -1.352
H -0.656 2.006 -0.986
H -0.497 0.785 -2.237
H -1.955 -0.928 0.854
H -2.079 -1.170 -0.958

13
product, -68 kJ/mol relative to the reactant
B 1.705 -0.091 1.550
C 0.467 -0.399 0.710
C -0.502 -0.098 -0.346
C -0.319 1.197 -1.074
C -1.469 -0.990 -0.589
O 0.463 -1.411 1.440
H 2.760 -0.473 1.165
H 1.569 0.532 2.551
H 0.667 1.241 -1.535
H -0.390 2.039 -0.384
H -1.073 1.319 -1.848
H -1.523 -1.902 -0.011
H -2.208 -0.825 -1.360

Bond lengths, start to saddle to product (Å; atoms in order): C5–O6 1.46, 1.99, 2.83; B1–O6 2.62, 2.51, 1.82


COC(C)C(=N)SC → C/C=C(\N)SC.C=O (loss of formaldehyde)

19
reactant, positions in Å
C 2.005 -0.312 0.884
O 1.632 0.739 0.011
C 0.607 0.396 -0.902
C 0.993 -0.734 -1.839
C -0.710 0.151 -0.168
N -1.570 -0.753 -0.420
S -0.990 1.324 1.111
C -2.637 0.811 1.619
H 2.542 -1.101 0.355
H 1.138 -0.741 1.391
H 2.663 0.128 1.627
H 0.466 1.307 -1.488
H 0.284 -0.806 -2.663
H 1.974 -0.522 -2.257
H 1.029 -1.697 -1.330
H -1.247 -1.350 -1.178
H -2.917 1.467 2.439
H -3.337 0.913 0.795
H -2.619 -0.223 1.950

19
transition state, 243 kJ/mol above the reactant
C 1.793 -0.752 0.883
O 1.861 0.309 0.134
C 0.497 0.571 -1.055
C 0.902 -0.366 -2.152
C -0.538 0.294 -0.150
N -0.677 -0.965 0.325
S -1.015 1.608 0.921
C -2.564 0.950 1.562
H 2.223 -1.680 0.500
H 0.391 -1.105 0.914
H 1.857 -0.584 1.958
H 0.671 1.619 -1.267
H 0.206 -0.289 -2.988
H 1.896 -0.099 -2.503
H 0.931 -1.402 -1.820
H -0.518 -1.632 -0.426
H -2.927 1.682 2.281
H -3.291 0.835 0.762
H -2.395 0.001 2.055

19
product, 51 kJ/mol relative to the reactant
C 2.698 0.226 0.566
O 3.564 0.638 -0.165
C 0.067 0.410 -1.061
C 0.631 -0.464 -2.138
C -0.475 -0.035 0.084
N -0.721 -1.374 0.398
S -0.916 1.112 1.347
C -2.667 0.716 1.569
H 2.322 -0.807 0.491
H -0.513 -1.606 1.357
H 2.246 0.853 1.348
H 0.081 1.479 -1.213
H -0.091 -0.625 -2.941
H 1.516 -0.005 -2.575
H 0.927 -1.445 -1.763
H -0.323 -2.039 -0.248
H -3.024 1.354 2.374
H -3.219 0.935 0.659
H -2.801 -0.324 1.847

Changing bonds at start, saddle and product (Å; atoms numbered as listed): C1–H10 1.09, 1.45, 3.78; O2–C3 1.42, 1.83, 3.62; N6–H10 3.26, 1.23, 1.01


CSC1(C)COCS1 → CS/C(C)=C\OCS

18
reactant, positions in Å
C 1.538 1.971 0.146
S 1.507 0.263 -0.416
C -0.278 -0.104 -0.323
C -1.091 0.735 -1.293
C -0.432 -1.602 -0.586
O -0.157 -2.340 0.595
C -0.109 -1.524 1.748
S -0.939 0.034 1.364
H 1.120 2.646 -0.596
H 2.583 2.223 0.305
H 0.999 2.058 1.088
H -0.737 0.565 -2.309
H -2.146 0.466 -1.228
H -0.994 1.796 -1.072
H -1.461 -1.794 -0.902
H 0.254 -1.938 -1.366
H 0.928 -1.325 2.019
H -0.633 -2.018 2.564

18
transition state, 255 kJ/mol above the reactant
C 1.653 1.916 -0.260
S 1.475 0.141 -0.040
C -0.043 -0.172 -0.683
C -0.812 0.794 -1.510
C -0.654 -1.448 -0.337
O 0.043 -2.163 0.619
C -0.164 -1.623 1.972
S -1.526 -0.482 2.121
H 1.592 2.202 -1.305
H 2.638 2.167 0.126
H 0.893 2.427 0.327
H -0.211 1.188 -2.329
H -1.694 0.303 -1.914
H -1.145 1.632 -0.895
H -1.622 -1.099 0.193
H -0.929 -2.056 -1.200
H 0.763 -1.112 2.261
H -0.302 -2.503 2.593

18
product, 68 kJ/mol relative to the reactant
C 2.505 1.320 -1.082
S 1.876 -0.186 -0.314
C 0.151 -0.055 -0.642
C -0.337 0.703 -1.838
C -0.701 -0.734 0.133
O -0.257 -1.529 1.152
C -0.934 -1.347 2.373
S -2.676 -1.858 2.387
H 2.320 1.337 -2.152
H 3.580 1.305 -0.914
H 2.089 2.208 -0.612
H 0.097 0.305 -2.757
H -1.421 0.627 -1.909
H -0.076 1.759 -1.779
H -3.192 -0.698 1.971
H -1.767 -0.751 -0.062
H -0.871 -0.309 2.697
H -0.432 -1.987 3.089

Changing bonds at start, saddle and product (Å; atoms numbered as listed): C3–S8 1.82, 3.19, 4.52; C5–H15 1.09, 1.16, 3.10; S8–H15 2.96, 2.03, 1.34